Calculated relative energies of isomers, kJ/mol (electronic energies, gas phase; best shapes found; machine-learned potential, ±3 kJ/mol)

| isomer | energy |
|---|---|
| F/C(Cl)=N/N=C=S | 0 |
| FC1(C(=S)Cl)N=N1 | 79 |
| FC1(Cl)N=NC1=S | 108 |
| FC1=NN(Cl)C1=S | 189 |

---

| isomer | energy |
|---|---|
| C=N/C=C(/O)CSC | 0 |
| [C-]#[N+]CC(O)CSC | 19 |
| CSCC1(O)C=NC1 | 54 |

---

| isomer | energy |
|---|---|
| CC(=O)/C(CN)=C(\C)O | 0 |
| CC1=C(CN)C(O)CO1 | 39 |
| CO/C(C)=C(\C=O)CN | 98 |

---

| isomer | energy |
|---|---|
| CCSC1=CCC=C1OC | 0 |
| CCSC1=C(OC)C=CC1 | 5 |
| CCSC1C=CC=C1OC | 13 |

---

| isomer | energy |
|---|---|
| N=C(Cl)C(=O)C(=O)Cl | 0 |
| N=C=C(OCl)C(=O)Cl | 240 |
| N=C(Cl)C1=C(Cl)OO1 | 374 |

---

| isomer | energy |
|---|---|
| CCC1(F)SCC=C1CCl | 0 |
| CC/C(F)=C(/CCl)C1CS1 | 72 |
| C/C=C(F)/C(=C/CS)CCl | 78 |
| CCC(F)/C(=C\C=S)CCl | 79 |
| C=C(S)/C(CCl)=C(/F)CC | 81 |
| CC/C(F)=C(/CCl)CC=S | 82 |

---

| isomer | energy |
|---|---|
| CCN1C=NCC(=O)C1 | 0 |
| C=C(O)CN1CCC1=N | 65 |
| O=C1CNC2CCN2C1 | 76 |
| O=C1C/N=C/CCNC1 | 81 |
| C=CNCC(=O)CN=C | 104 |
| OC1=CNC2CCN2C1 | 114 |
| C=NC1CCN1CC=O | 148 |

---

| isomer | energy |
|---|---|
| CCC1=CC(NC)=NC1Cl | 0 |
| CCC1N=C(NC)C=C1Cl | 4 |
| CCC1C(Cl)=CN=C1NC | 18 |
| CCC1(Cl)C=NC(NC)=C1 | 39 |

---

| isomer | energy |
|---|---|
| C=C1OCCS1 | 0 |
| C#CSCCO | 120 |
| [C]1COCCS1 | 189 |
| C=[C-]/[S+]=C\CO | 275 |

---

| isomer | energy |
|---|---|
| C=NC1=C(C)C(C)C1 | 0 |
| C=C(C)C(C)=C=NC | 0 |
| C=C1/C(=N/C)CC1C | 1 |